Loss of formic acid, calculated reaction energy (electronic energies, gas phase; products apart; closed-shell steps only; from a machine-learned potential)

(reaction energy; kcal/mol)
CC(C)(O)NC(O)O → CC(C)(N)O.O=CO: 0.7 ± 0.6
O=CO[C@@H]1C[C@H](C(=O)CF)O1 → O=C(CF)C1C=CO1.O=CO: 25.8 ± 0.8
NC(S)SNC(=O)OC=O → NC(S)SN=C=O.O=CO: 13.6 ± 0.7
C=CCOC(O)O → C=CCO.O=CO: 1.7 ± 0.3
C=C(C=C=O)CC(O)O → C=C(C)C=C=O.O=CO: 0.0 ± 0.4
CP(F)CN(C=O)CO → C=NCP(C)F.O=CO: 17.9 ± 0.6
COC/N=N\C(N)OCO → COCN/N=C/N.O=CO: -20.6 ± 0.7